Isomers by computed energy, kcal/mol (electronic energies, gas phase; best shapes found; machine-learned potential, ±0.7 kcal/mol)

C=NC[C@@H]1OCN[C@@H](C)P1 < C[C@H]1P[C@@H]2CN(C)N1CO2 < CC1P=CCN(C)N1CO < CC1N2CO[PH]1=CCN2C < C[C-]1PC2C[NH+](C)N1CO2
0.0, 10.6, 17.0, 25.5, 71.3

C[C@H]1CC[C@](N)(Br)[C@@]1(F)Br < CC[C@](F)(Br)C(=N)[C@@H](C)Br < C=C[C@](N)(Br)[C@@](F)(Br)CC
0.0, 12.4, 17.7